Calculated reactions, lowest barriers found (electronic energies, gas phase; relative to separate molecules)

O=C1C=C(CCl)C(=O)N1.S

| product | reaction energy (kcal/mol) | barrier (kcal/mol) |
|---|---|---|
| NC(=O)/C=C(/CCl)C(=O)S | 4.5 ± 0.7 | 40.0 ± 0.7 |
| O=C1CC(S)(CCl)C(=O)N1 | -22.2 ± 0.7 | 48.1 ± 0.7 |
| O=C1NC(=O)[C@H](CCl)[C@H]1S | -20.0 ± 0.7 | 48.7 ± 0.8 |


O=CC1=CC(=O)NC1=O.S

| product | reaction energy (kcal/mol) | barrier (kcal/mol) |
|---|---|---|
| O=C1NC(=O)C(S)/C1=C\O | -20.3 ± 0.7 | 17.0 ± 0.8 |
| O=C1C=C(C(O)S)C(=O)N1 | -13.8 ± 0.7 | 35.7 ± 0.7 |
| O=C[C@H]1C(=O)NC(=O)[C@@H]1S | -20.5 ± 0.7 | 46.2 ± 0.8 |
| O=CC1(S)CC(=O)NC1=O | -22.1 ± 0.7 | 48.0 ± 2.1 |


BO.O=C1C=C(O)C(=O)N1

| product | reaction energy (kcal/mol) | barrier (kcal/mol) |
|---|---|---|
| O=C1NC(OBO)C=C1O | -40.7 ± 0.7 | 16.4 ± 0.7 |
| O=C1CC(O)(BO)C(=O)N1 | -28.5 ± 0.7 | 27.6 ± 0.7 |
| BOC1(O)CC(=O)NC1=O | -12.2 ± 0.7 | 47.5 ± 0.8 |
| N=C(/C=C(/O)C=O)OBO | -17.4 ± 0.7 | 55.9 ± 0.7 |
| O=C1CC(O)=C(OBO)N1 | -30.1 ± 0.7 | 68.3 ± 0.8 |


BO.CSC1=CC(=O)NC1=O

| product | reaction energy (kcal/mol) | barrier (kcal/mol) |
|---|---|---|
| CSC1=CC(=O)NC1OBO | -36.2 ± 0.8 | 18.2 ± 0.8 |
| BOC1(O)NC(=O)C=C1SC | 4.2 ± 0.8 | 40.2 ± 0.8 |
| BOC1(SC)CC(=O)NC1=O | -8.8 ± 0.8 | 48.7 ± 0.8 |
| CSC1C=C(OBO)NC1=O | -34.8 ± 0.8 | 59.8 ± 0.8 |
| CSC1=C(OBO)NC(=O)C1 | -37.7 ± 0.8 | 65.3 ± 0.8 |


BO.COC(=O)C1=CC(=O)NC1=O

| product | reaction energy (kcal/mol) | barrier (kcal/mol) |
|---|---|---|
| CO/C(OBO)=C1/CC(=O)NC1=O | -41.7 ± 0.9 | 14.5 ± 0.9 |
| BOC1(O)C=C(C(=O)OC)C(=O)N1 | 4.3 ± 0.9 | 36.7 ± 0.9 |


BO.O=C1C=C(CO)C(=O)N1

| product | reaction energy (kcal/mol) | barrier (kcal/mol) |
|---|---|---|
| O=C1C=C(CO)C(OBO)N1 | -40.1 ± 0.8 | 15.6 ± 0.8 |
| O=C1NC(OBO)=CC1CO | -39.3 ± 0.8 | 62.0 ± 0.8 |


BO.O=C1C=C(C(=O)O)C(=O)N1

| product | reaction energy (kcal/mol) | barrier (kcal/mol) |
|---|---|---|
| O=C1C/C(=C(/O)OBO)C(=O)N1 | -52.9 ± 0.8 | 16.3 ± 0.9 |
| BOC(O)(O)C1=CC(=O)NC1=O | 2.8 ± 0.8 | 42.2 ± 0.8 |
| BO[C@H]1C(=O)NC(=O)[C@@H]1C(=O)O | -11.6 ± 0.8 | 51.0 ± 0.8 |
| O=C1CC2=C(O)O[BH-](O)OC2=[NH+]1 | -55.8 ± 0.8 | 59.0 ± 0.9 |


BO.O=C1C=C(Cl)C(=O)N1

| product | reaction energy (kcal/mol) | barrier (kcal/mol) |
|---|---|---|
| O=C1NC(OBO)C=C1Cl | -40.8 ± 0.7 | 15.7 ± 0.7 |
| O=C1C=C(Cl)C(OBO)N1 | -42.9 ± 0.7 | 15.8 ± 0.7 |
| [O-]C1=C(Cl)CC(OBO)=[NH+]1 | -10.3 ± 0.7 | 25.6 ± 0.7 |
| O=C1NC(OBO)=CC1Cl | -38.8 ± 0.7 | 60.4 ± 0.7 |
| O=C1CC(Cl)=C(OBO)N1 | -39.5 ± 0.7 | 61.2 ± 0.8 |


C[Si](C)(C)C1=CC(=O)NC1=O.NO

| product | reaction energy (kcal/mol) | barrier (kcal/mol) |
|---|---|---|
| C[Si](C)(C)C1=CC(=O)NC1(O)NO | -2.2 ± 0.9 | 39.1 ± 0.9 |
| C[Si](C)(C)C1=CC(O)(ON)NC1=O | -1.6 ± 0.9 | 39.2 ± 0.9 |
| C[Si](C)(C)C1(NO)CC(=O)NC1=O | -18.9 ± 0.9 | 47.6 ± 0.9 |
| C[Si](C)(C)/C(=C/C(=O)ON)C(N)=O | -5.8 ± 0.9 | 49.0 ± 0.9 |


CC(C)C1=CC(=O)NC1=O.NO

| product | reaction energy (kcal/mol) | barrier (kcal/mol) |
|---|---|---|
| CC(C)C1=CC(O)(NO)NC1=O | -2.3 ± 0.8 | 39.8 ± 0.8 |
| CC(C)C1(NO)CC(=O)NC1=O | -21.0 ± 0.8 | 42.0 ± 0.8 |
| CC(C)[C@H]1C(=O)NC(=O)[C@@H]1ON | -11.7 ± 0.8 | 49.9 ± 0.8 |


CC(=O)C1=CC(=O)NC1=O.NO

| product | reaction energy (kcal/mol) | barrier (kcal/mol) |
|---|---|---|
| CC(=O)C1=CC(=O)NC1(O)ON | -5.7 ± 0.8 | 39.7 ± 0.8 |


CCC1=CC(=O)NC1=O.NO

| product | reaction energy (kcal/mol) | barrier (kcal/mol) |
|---|---|---|
| CCC1=CC(=O)NC1(O)NO | -1.9 ± 0.8 | 35.4 ± 0.8 |
| CC[C@H]1C(=O)NC(=O)[C@@H]1ON | -14.2 ± 0.8 | 50.5 ± 0.8 |